Lowest calculated barriers found (gas phase, electronic energies; products apart; from a machine-learned potential)

Reactant: C=C(C)C1C=NN1
Product: C=C(C)/C=C/N=N
Reaction energy: -13 ± 1 kcal/mol
Barrier: 25 ± 1 kcal/mol

Reactant: C=C(C)C1C=NN1
Product: C=C(C)/C=C\N=N
Reaction energy: -10 ± 1 kcal/mol
Barrier: 31 ± 1 kcal/mol

Reactant: C=C(C)C1C=NN1
Product: C#N.C=C(C)C=N
Reaction energy: -25 ± 1 kcal/mol
Barrier: 65 ± 1 kcal/mol

Reactant: C=C(C)C1C=NN1
Product: C[C@H]1C[C@@H]2N=N[C@H]12
Reaction energy: 4 ± 1 kcal/mol
Barrier: 67 ± 1 kcal/mol

Reactant: C=C(C)C1C=NN1
Product: C1=CNN1.C=C=C
Reaction energy: 49 ± 1 kcal/mol
Barrier: 75 ± 1 kcal/mol

Reactant: C=C(C)C(=O)/C=N\S
Product: CC1(C)SN=CC1=O
Reaction energy: -27 ± 1 kcal/mol
Barrier: 49 ± 2 kcal/mol

Reactant: C=C(C)C(=O)/C=N\S
Product: CC1CSN=CC1=O
Reaction energy: -23 ± 1 kcal/mol
Barrier: 61 ± 1 kcal/mol